Isomers by computed energy, kcal/mol (gas phase, no zero-point energy; best shapes found; machine-learned potential, ±0.6 kcal/mol)

| isomer | energy |
|---|---|
| C/C=C1\COC(/C=N\S)N1C | 0.0 |
| C/C=C(\CO)N(C)CC#[N+][S-] | 13.7 |
| C/C=C(\CO)N(C)C=C=NS | 24.3 |

---

| isomer | energy |
|---|---|
| CC1=CCC(=N)C1(N)Br | 0.0 |
| C/C(=C/CC#N)C(N)Br | 5.9 |
| C/C=C(/C)C(N)(Br)C#N | 13.2 |
| C[C@@]12CCC(=N)[C@]1(Br)N2 | 16.0 |